Calculated relative energies of isomers, kcal/mol (gas phase, electronic energies; best shapes found; from a machine-learned potential, ±0.6 kcal/mol)

C=C(CC(=O)O)C1CC1 < OC1C=C(C2CC2)CO1 < C=C(C=C(O)O)C1CC1 < OC1(O)CC(=C2CC2)C1
0.0, 18.4, 20.1, 39.4

CNC/C(Cl)=C(/C)CO < CNC/C(CO)=C(/C)Cl < CNC[C@@]1(Cl)C[C@@]1(C)O < C[C@@H](CO)[C@]1(Cl)CN1C < CNC[C@@H](Cl)[C@@]1(C)CO1
0.0, 1.0, 7.9, 8.6, 10.6